Computed activation energies (gas phase, no zero-point energy; closed-shell steps only)

{"reactant": "CC(C)(C)C1CCCCC1", "reactions_kcal_mol": [{"product": "C.CC(C)=C1CCCCC1", "barrier": 114.2, "error": 0.4, "type": "loss of methane"}, {"product": "C1=CCCCC1.CC(C)C", "barrier": 114.9, "error": 0.4}]}


{"reactant": "CC[C@@H]1CC[C@@H](CC(C)=O)CC1", "reactions_kcal_mol": [{"product": "CCC(CC)CC/C=C/C(C)=O", "barrier": 100.3, "error": 0.5}]}


{"reactant": "CC(=O)[C@@H]1CC[C@H](CN)CC1", "reactions_kcal_mol": [{"product": "C=C(O)[C@@H]1CC[C@H](CN)CC1", "barrier": 74.1, "error": 0.8, "type": "[1,3] hydrogen shift"}, {"product": "C=C1CCC(C(C)=O)CC1.N", "barrier": 79.7, "error": 0.8, "type": "loss of ammonia"}]}


{"reactant": "C1CCC(C2CO2)CC1", "reactions_kcal_mol": [{"product": "O=CCC1CCCCC1", "barrier": 60.1, "error": 2.0}, {"product": "CC(=O)C1CCCCC1", "barrier": 62.0, "error": 2.0}, {"product": "OCC=C1CCCCC1", "barrier": 63.3, "error": 0.4}]}


{"reactant": "C=CC[C@@H]1CC[C@H](S)CC1", "reactions_kcal_mol": [{"product": "C=CC.SC1CC=CCC1", "barrier": 60.8, "error": 0.7, "type": "loss of propene"}, {"product": "C[C@H]1C[C@@H]2CC[C@H](S)C[C@H]21", "barrier": 75.9, "error": 2.1}, {"product": "C=CCC(CC)CCC=S", "barrier": 108.5, "error": 0.7}]}


{"reactant": "FC(F)(F)[C@@H]1CC[C@H](Cl)CC1", "reactions_kcal_mol": [{"product": "Cl.FC(F)(F)C1CC=CCC1", "barrier": 62.3, "error": 0.8, "type": "loss of hydrogen chloride"}]}